Calculated relative energies of isomers, kJ/mol (gas phase, electronic energies; best shapes found; machine-learned potential, ±3 kJ/mol)

CC1(N)CCCOC1=S  0
C=CCC(C)(N)C(=O)S  2
C=CCC(C)(N)C(O)=S  21
CCCOC(=S)C(C)=N  22
CC(N)(C=S)CCC=O  44